Calculated reactions, lowest barriers found (gas phase, electronic energies; reactants and products apart; closed-shell steps only)

**OC1CN=C(S)C1**
- OC1CNC(=S)C1: barrier 132 ± 2 kJ/mol, energy change -43 ± 2 kJ/mol
- O.SC1=NCC=C1: barrier 264 ± 2 kJ/mol, energy change +37 ± 2 kJ/mol
- C=C(S)NCC=O: barrier 285 ± 2 kJ/mol, energy change +65 ± 2 kJ/mol
- O.SC1=NC=CC1: barrier 298 ± 2 kJ/mol, energy change +44 ± 2 kJ/mol
- CC(O)CN=C=S: barrier 316 ± 2 kJ/mol, energy change -9 ± 2 kJ/mol
- C/N=C(/S)CC=O: barrier 365 ± 2 kJ/mol, energy change +57 ± 2 kJ/mol

**C=CC(ON)/C(C)=C/C**
- C/C=C/C(C)=C/C.N=O: barrier 177 ± 3 kJ/mol, energy change +78 ± 9 kJ/mol
- C=C1[C@@H](ON)CC[C@@H]1C: barrier 280 ± 9 kJ/mol, energy change -70 ± 3 kJ/mol
- C=C1[C@@H](C)CC[C@H]1ON: barrier 292 ± 9 kJ/mol, energy change -72 ± 3 kJ/mol
- C/C=C(\C)[C@@H]1ON[C@H]1C: barrier 374 ± 3 kJ/mol, energy change +2 ± 3 kJ/mol

**CC(=O)N(C)C1=CC1**
- C=C=O.CN=C1CC1: barrier 228 ± 2 kJ/mol, energy change +108 ± 2 kJ/mol
- C=C(O)N(C)C1=CC1: barrier 295 ± 2 kJ/mol, energy change +103 ± 2 kJ/mol
- C=C=O.CNC1=CC1: barrier 324 ± 2 kJ/mol, energy change +170 ± 2 kJ/mol
- C=[N+](C(C)=O)[C-]1CC1: barrier 340 ± 2 kJ/mol, energy change +122 ± 2 kJ/mol

**COC1(Cl)N=NCC(C)=N1**
- C=C(C)/N=C(\Cl)OC.N#N: barrier 55 ± 3 kJ/mol, energy change -175 ± 3 kJ/mol
- COc1nncc(C)n1.Cl: barrier 70 ± 3 kJ/mol, energy change -64 ± 3 kJ/mol
- CO.Cc1cnnc(Cl)n1: barrier 178 ± 3 kJ/mol, energy change -13 ± 3 kJ/mol
- C=N/N=C(\Cl)OC.CC#N: barrier 216 ± 3 kJ/mol, energy change +45 ± 3 kJ/mol

**CC1=NCNC1(C)C**
- C=[NH+][C-](C)C.CC#N: barrier 240 ± 2 kJ/mol, energy change +212 ± 2 kJ/mol
- C=C1NCNC1(C)C: barrier 306 ± 2 kJ/mol, energy change +37 ± 2 kJ/mol
- C/C=N/CN=C(C)C: barrier 349 ± 3 kJ/mol, energy change +74 ± 2 kJ/mol
- C=NC(C)(C)C(C)=N: barrier 393 ± 3 kJ/mol, energy change +72 ± 2 kJ/mol

**CC1=C2/C(=C\[O-])[NH+]12**
- CC(=N)C#CC=O: barrier 55 ± 2 kJ/mol, energy change -361 ± 2 kJ/mol

**CCCS.FCC1C=CC1**
- CCCS[C@H]1C[C@H](CF)C1: barrier 183 ± 3 kJ/mol, energy change -119 ± 3 kJ/mol
- CCCS[C@H]1C[C@@H](CF)C1: barrier 211 ± 9 kJ/mol, energy change -118 ± 3 kJ/mol
- CCCS[C@@H]1CC[C@H]1CF: barrier 215 ± 9 kJ/mol, energy change -121 ± 3 kJ/mol
- CCCS[C@@H]1CC[C@@H]1CF: barrier 301 ± 3 kJ/mol, energy change -116 ± 3 kJ/mol

**CCC(C(C)=N)N(N)CCl**
- CC/C(=C(\C)N)N(N)CCl: barrier 241 ± 3 kJ/mol, energy change -1 ± 3 kJ/mol
- CC/C(=N\CCl)C(C)=N.N: barrier 275 ± 3 kJ/mol, energy change -51 ± 3 kJ/mol
- CC(=N)N.CC/C=N\CCl: barrier 287 ± 3 kJ/mol, energy change -39 ± 3 kJ/mol
- CCC(/N=C/Cl)C(C)=N.N: barrier 294 ± 9 kJ/mol, energy change -46 ± 3 kJ/mol